Calculated barriers (gas phase, electronic energies; closed-shell steps only; from a machine-learned potential)

From CCC(C)(CCl)N=O
→ CCC(C)(Cl)CN=O: barrier 47.3 ± 2.1 kcal/mol
→ C/C(CCl)=N/O.C=C: barrier 48.5 ± 0.6 kcal/mol


From CNCC(=O)C(C)(C)C
→ C=C(O)C(C)(C)C.C=N: barrier 64.8 ± 0.7 kcal/mol
→ CN/C=C(/O)C(C)(C)C: barrier 68.1 ± 0.6 kcal/mol
→ C=NC.CC(C)C.[C-]#[O+]: barrier 85.8 ± 0.6 kcal/mol
→ CNCC(C)(C)C.[C-]#[O+]: barrier 89.5 ± 2.1 kcal/mol


From C1=CC2CN2S1
→ C1=CCN=[S+][CH-]1: barrier 10.6 ± 0.4 kcal/mol
→ C=N/C=C\C=S: barrier 40.7 ± 0.4 kcal/mol
→ S=CCC1C=N1: barrier 81.8 ± 0.4 kcal/mol


From O=C1[C@H]2CO[C@]1(Cl)OC2
→ O=CC1(Cl)OC=CCO1: barrier 68.1 ± 0.6 kcal/mol
→ O=CC1COC(Cl)=C1O: barrier 73.6 ± 2.1 kcal/mol
→ OC1=C2COC1(Cl)OC2: barrier 90.5 ± 0.7 kcal/mol


From NCOCC(Cl)C=O
→ N=COCC(Cl)CO: barrier 38.8 ± 0.6 kcal/mol
→ C=N.O=CC(Cl)CO: barrier 56.6 ± 0.6 kcal/mol
→ Cl.NCO/C=C/C=O: barrier 59.9 ± 0.6 kcal/mol
→ Cl.NCO/C=C\C=O: barrier 61.2 ± 0.6 kcal/mol
→ NCOC/C(Cl)=C\O: barrier 70.9 ± 0.6 kcal/mol
→ C=O.NCC(Cl)C=O: barrier 72.5 ± 0.6 kcal/mol
→ N[C@@H]1OC[C@@H](Cl)[C@@H]1O: barrier 78.3 ± 0.6 kcal/mol


From CC/N=C(\O)C(N)=O
→ CCNC(=O)C(N)=O: barrier 39.9 ± 0.6 kcal/mol
→ CCN1C(=O)C1(N)O: barrier 51.2 ± 0.6 kcal/mol
→ CC/N=C(\O)C(=N)O: barrier 57.7 ± 0.6 kcal/mol
→ C.C=NC(=O)C(N)=O: barrier 69.7 ± 0.6 kcal/mol


From C=NC1(Cl)CP(C)O1
→ C=NC12C=P1(C)O2.Cl: barrier 26.4 ± 0.6 kcal/mol
→ C=NC(=O)CP(C)Cl: barrier 32.8 ± 0.6 kcal/mol
→ C=NC(=C)Cl.CP=O: barrier 37.2 ± 0.6 kcal/mol
→ C=NP(C)CC(=O)Cl: barrier 55.8 ± 0.6 kcal/mol
→ C=NC(=O)Cl.C=PC: barrier 58.9 ± 0.6 kcal/mol


From CC(CO)C/C=C(\O)S
→ CC(CO)CCC(O)=S: barrier 38.2 ± 0.7 kcal/mol
→ CC(CO)CC=C=S.O: barrier 44.2 ± 0.6 kcal/mol
→ C[C@@H]1CO[C@@H]([C@@H](O)S)C1: barrier 60.9 ± 0.6 kcal/mol
→ C=CC(=O)S.CCCO: barrier 66.5 ± 0.7 kcal/mol